Isomers by computed energy, eV (gas phase, electronic energies; best shapes found; from a machine-learned potential)

| isomer | energy |
|---|---|
| C/N=C/C(N)CC#N | 0.00 |
| CN/C=C(/N)C=C=N | 1.20 ± 0.02 |
| C/N=C/C(N)C=C=N | 1.20 ± 0.02 |
| C[N+]1=CC(N)C=C1[NH-] | 1.49 ± 0.02 |

---

| isomer | energy |
|---|---|
| Cc1ccc(C2CC[SiH2]2)cc1 | 0.00 |
| Cc1ccc(/C=C/C[SiH3])cc1 | 0.05 ± 0.03 |
| CC1=CC/C(=C\C=C/[SiH3])C=C1 | 1.26 ± 0.03 |
| CC1=CC/C(=C\C2C[SiH2]2)C=C1 | 1.77 ± 0.03 |
| CC1=C[C@H]2C3=C[C@@H]1[C@@H](C[SiH3])[C@H]32 | 4.65 ± 0.09 |

---

| isomer | energy |
|---|---|
| NC1C(=O)SC1=S | 0.00 |
| NC1(C=O)SC1=S | 0.46 ± 0.02 |
| NC(=C=O)C(=S)S | 0.50 ± 0.02 |
| O=CC1=C(S)SN1 | 1.37 ± 0.02 |
| O=C1NC1=C(S)S | 1.90 ± 0.02 |

---

| isomer | energy |
|---|---|
| CC(C)C(S)C(=O)OCS | 0.00 |
| C[C@H]1C[C@](O)(OCS)[C@@H]1S | 1.08 ± 0.03 |
| CCCC(O)(C=S)OCS | 1.15 ± 0.03 |

---

| isomer | energy |
|---|---|
| C=CC(Br)S(C)=O | 0.00 |
| CSOC/C=C/Br | 0.17 ± 0.02 |
| C=C[C-](Br)[S+](C)O | 1.07 ± 0.02 |
| C[S+]1OCC[C-]1Br | 1.26 ± 0.02 |
| C=CC(Br)[S+]([CH2-])O | 1.27 ± 0.02 |

---

| isomer | energy |
|---|---|
| C1[SiH2]C[C@]23C[C@@H]2[C@H]13 | 0.00 |
| C#CC/C=C/C[SiH3] | 0.56 ± 0.02 |
| C=C1CC1/C=C/[SiH3] | 0.69 ± 0.02 |
| C#CCCC1C[SiH2]1 | 0.99 ± 0.02 |